Calculated reactions and barriers (electronic energies, gas phase; products apart; closed-shell steps only)

C[N:1](/C=C1/C[NH:3]1)[OH:2] → C/[N:1]=C/C1=[N:3]C1.[OH2:2] (loss of water): broken N1-O2, N3-H4; formed O2-H4; activation energy 126 ± 2 kJ/mol, reaction energy -124 ± 2 kJ/mol

CN(O)/C=[C:1]1/[CH2:2][NH:3]1 → CN(O)C=[C:1]=[N:3][CH3:2] (rearrangement): broken C1-C2, N3-H4; formed C2-H4; activation energy 233 ± 2 kJ/mol, reaction energy -46 ± 2 kJ/mol

CN(/C=C1/[CH2:2][NH:3]1)[OH:1] → C/[N+](=C/C([CH3:2])=[NH:3])[O-:1] (rearrangement): broken O1-H4, C2-N3, N3-H5; formed C2-H5, N3-H4; activation energy 236 ± 2 kJ/mol, reaction energy -166 ± 2 kJ/mol

CN(O)/[CH:1]=[C:2]1/CN1 → CN(O)[C:1][CH:2]1CN1 ([1,2] hydrogen shift): broken C1-H3; formed C2-H3; activation energy 264 ± 2 kJ/mol, reaction energy +32 ± 2 kJ/mol

* * *

C[CH2:1][C:2](C)(CF)[S:3]C → C/[CH:1]=[C:2](/C)CF.C[SH:3] (loss of methanethiol): broken C1-H4, C2-S3; formed S3-H4; activation energy 298 ± 2 kJ/mol, reaction energy +96 ± 2 kJ/mol

C[CH2:1][C:2](C)(CF)[S:3]C → C/[CH:1]=[C:2](\C)CF.C[SH:3] (loss of methanethiol): broken C1-H4, C2-S3; formed S3-H4; activation energy 299 ± 9 kJ/mol, reaction energy +92 ± 2 kJ/mol

CC[C:1](C)(CF)[S:2][CH3:3] → CC[CH:1](C)CF.[S:2]=[CH2:3] (fragmentation): broken C1-S2, C3-H4; formed C1-H4; activation energy 303 ± 9 kJ/mol, reaction energy +112 ± 2 kJ/mol

CC[C:1](C)([CH2:2]F)[S:3]C → CC/[C:1](C)=[CH:2]\F.C[SH:3] (loss of methanethiol): broken C1-S3, C2-H4; formed S3-H4; activation energy 303 ± 9 kJ/mol, reaction energy +91 ± 2 kJ/mol

CC[C:1](SC)([CH3:2])[CH2:3][F:4] → CC[C:1](SC)([CH2:3][CH3:2])[F:4] (rearrangement): broken C1-C2, C3-F4; formed C1-F4, C2-C3; activation energy 349 ± 2 kJ/mol, reaction energy -17 ± 2 kJ/mol